Calculated reaction path (gas phase, no zero-point energy; ±0.3 kcal/mol)

C=C(C)C(=C)CC[O-] → C=C([CH2-])C(=C)CCO ([1,6] hydrogen shift)

19
reactant, positions in Å
C 1.577 1.295 -0.635
C 0.720 0.351 -0.212
C 0.882 -0.299 1.132
C -0.329 -0.104 2.108
O -1.416 -0.826 1.806
C -0.407 -0.075 -1.081
C -0.797 -1.520 -1.022
C -1.077 0.810 -1.833
H 1.483 1.749 -1.613
H 2.393 1.621 -0.003
H 1.003 -1.380 1.014
H 1.793 0.098 1.595
H -0.499 1.007 2.126
H 0.111 -0.330 3.117
H -1.582 -1.739 -1.747
H -1.159 -1.693 0.004
H 0.060 -2.170 -1.215
H -0.857 1.868 -1.787
H -1.896 0.489 -2.465

19
transition state, 8.1 kcal/mol above the reactant
C 1.611 1.314 -0.669
C 0.746 0.365 -0.277
C 0.918 -0.322 1.053
C -0.307 -0.257 1.997
O -1.348 -1.095 1.652
C -0.406 -0.057 -1.122
C -0.874 -1.420 -0.899
C -1.031 0.867 -1.895
H 1.523 1.789 -1.638
H 2.424 1.625 -0.023
H 1.143 -1.381 0.892
H 1.777 0.126 1.563
H -0.618 0.805 2.047
H 0.073 -0.510 3.003
H -1.688 -1.708 -1.567
H -1.236 -1.318 0.457
H -0.075 -2.166 -0.904
H -0.770 1.916 -1.848
H -1.860 0.579 -2.529

19
product, 4.4 kcal/mol relative to the reactant
C 1.665 1.218 -0.707
C 0.766 0.308 -0.304
C 0.916 -0.350 1.045
C -0.314 -0.194 1.950
O -1.316 -1.154 1.721
C -0.417 -0.068 -1.136
C -0.794 -1.437 -1.103
C -1.075 0.960 -1.775
H 1.580 1.686 -1.679
H 2.496 1.500 -0.070
H 1.101 -1.421 0.926
H 1.785 0.083 1.547
H -0.708 0.824 1.828
H 0.002 -0.303 2.992
H -1.579 -1.752 -1.784
H -1.326 -1.317 0.734
H -0.017 -2.176 -0.922
H -0.830 1.992 -1.566
H -1.932 0.756 -2.406

Bond lengths, start to saddle to product (Å; atoms in order): C7–H16 1.10, 1.41, 1.92; O5–H16 2.02, 1.22, 1.00